Calculated relative energies of isomers, kcal/mol (electronic energies, gas phase; best shapes found; ±0.5 kcal/mol)

| isomer | energy |
|---|---|
| C[C@H]1CC(F)C[C@@H]1C | 0.0 |
| C=CC(C)CCCF | 20.9 |
| C[C@H]1[C@@H](CF)C[C@@H]1C | 22.1 |

| isomer | energy |
|---|---|
| C=PCNC(C)=O | 0.0 |
| CC1=NCPCO1 | 3.9 |
| C=[PH]1CN=C(C)O1 | 6.4 |
| C=PC/N=C(/C)O | 12.9 |
| C/C=N/CPC=O | 16.9 |
| C=C1NCPCO1 | 20.9 |
| C=C=NCPCO | 38.6 |

| isomer | energy |
|---|---|
| C=CC1(N)C=NC(=N)C1 | 0.0 |
| C=CC(N)(C=N)CC#N | 2.2 |
| C=C=NC/C=C(/N)C=N | 25.4 |
| C=CC(N)(C=N)C=C=N | 29.5 |

| isomer | energy |
|---|---|
| O=C(O)C/C=C1/C=CCC1 | 0.0 |
| C=C/C=C/C=C/CC(=O)O | 14.3 |
| C=CCC=C=CCC(=O)O | 35.1 |
| C#CC(CC=C)CC(=O)O | 35.6 |